Loss of water: 15 computed examples (gas phase, electronic energies; products apart; closed-shell steps only)

(barrier, reaction energy; eV)
- CC[C@@]1(C)N(C)[C@]1(O)S → CCC1(C)C(=S)N1C.O: 1.58 ± 0.03, +0.34 ± 0.03
- CP(C)CC(=O)CC(O)S → CP(C)CC(=O)CC=S.O: 1.85 ± 0.03, +0.58 ± 0.03
- C[Si](C)(CCN)C(N)O → C[Si](C)(C=N)CCN.O: 2.31 ± 0.03, +0.55 ± 0.03
- CO[C@@]1(O)C[C@H]([SiH3])ON1 → COC1=NOC([SiH3])C1.O: 2.40 ± 0.03, +0.18 ± 0.03
- C#CCCC(=O)CCO → C#CCCC(=O)C=C.O: 2.47 ± 0.02, +0.59 ± 0.02
- CC(=S)[C@@H](P)[C@H](C)O → C/C=C(\P)C(C)=S.O: 2.57 ± 0.02, +0.41 ± 0.02
- O=C(CF)CCO → C=CC(=O)CF.O: 2.63 ± 0.02, +0.61 ± 0.02
- O=C(O)CC(O)CC(=O)CCl → O.O=C(CCl)CC1CC(=O)O1: 2.65 ± 0.03, +1.02 ± 0.03
- O=C(CCF)CC(O)CF → O.O=C(/C=C/CF)CCF: 2.69 ± 0.03, +0.63 ± 0.03
- CCCC(=O)CCO → C=CC(=O)CCC.O: 2.74 ± 0.01, +0.60 ± 0.01
- C=CCCC(=O)CCO → C=CCCC(=O)C=C.O: 2.75 ± 0.02, +0.59 ± 0.02
- O=C(CCO)CCO → C=CC(=O)CCO.O: 2.82 ± 0.01, +0.58 ± 0.01
- CCCC(=O)CC(O)CF → CCCC(=O)/C=C/CF.O: 2.82 ± 0.03, +0.66 ± 0.03
- C=C=C(CCl)C(O)OC → C#C/C(=C/OC)CCl.O: 3.09 ± 0.03, +0.75 ± 0.03
- O=C(CF)C[C@@H](O)[C@@H]1CO1 → O.O=C(CF)C/C=C1/CO1: 3.65 ± 0.03, +0.97 ± 0.03